Computed activation energies (gas phase, electronic energies; ±0.6 kcal/mol)

Reactant: CC(=O)/C(C)=N\O
Product: CC1=NOC1(C)O
Barrier: 52.4 kcal/mol

Reactant: CC(=O)/C(C)=N\O
Product: CC#[N+][O-].CC=O
Barrier: 67.3 kcal/mol

Reactant: CC(=O)/C(C)=N\O
Product: C=C(O)/C(C)=N\O
Barrier: 67.9 kcal/mol

Reactant: CC(=O)/C(C)=N\O
Product: C=C(NO)C(C)=O
Barrier: 67.9 kcal/mol

Reactant: CC(=O)/C(C)=N\O
Product: CC(=O)C(C)N=O
Barrier: 69.9 kcal/mol

Reactant: CC(=O)/C(C)=N\O
Product: C.CC(=C=O)N=O
Barrier: 71.9 kcal/mol

---

Reactant: CSC/C(=N\O)c1cccs1
Product: C=C(NO)c1cccs1.C=S
Barrier: 52.6 kcal/mol

Reactant: CSC/C(=N\O)c1cccs1
Product: C=C(N=O)c1cccs1.CS
Barrier: 53.1 kcal/mol

Reactant: CSC/C(=N\O)c1cccs1
Product: CSC/C(=[NH+]\[O-])c1cccs1
Barrier: 58.6 kcal/mol

Reactant: CSC/C(=N\O)c1cccs1
Product: CSCC(N=O)c1cccs1
Barrier: 83.7 kcal/mol